[R]C1=CC(=O)OC1=O with methanethiol (addition): calculated barriers for 6 substituents R (gas phase, no zero-point energy; relative to separate molecules; lowest routes found; ±0.8 kcal/mol)

R = silyl: CS.O=C1C=C([SiH3])C(=O)O1 → CSC1(O)OC(=O)C=C1[SiH3]

R,barrier / kcal/mol,reaction energy / kcal/mol
cyano,36.5,-8.0
ethyl,37.2,-4.4
silyl,37.4,-3.3
tert-butyl,38.8,-2.4
isopropyl,39.1,-2.1
methoxy,39.8,-5.5